Calculated reactions, lowest barriers found (gas phase, no zero-point energy; reactants and products apart; closed-shell steps only; machine-learned potential)

From CC([SiH3])OC(N)N
* CC(O)[SiH3].N=CN, ΔE = 44 ± 2 kJ/mol   barrier 172 ± 2 kJ/mol
* C[C@H]1O[C@@H](N)N[SiH2]1.[H][H], ΔE = 10 ± 2 kJ/mol   barrier 216 ± 2 kJ/mol  (loss of hydrogen)
* CCOC(N)N[SiH3], ΔE = -70 ± 2 kJ/mol   barrier 246 ± 2 kJ/mol
* CC([SiH3])OC=N.N, ΔE = 34 ± 2 kJ/mol   barrier 247 ± 2 kJ/mol  (loss of ammonia)
From C=NP(CC)SNN
* C/N=P\SNN.C=C, ΔE = 121 ± 2 kJ/mol   barrier 201 ± 2 kJ/mol  (loss of ethylene)
From C=CC=C=CC.CC(F)OCF
* C/C=C\C(=C/C)[C@H](F)O[C@H](C)F, ΔE = -150 ± 4 kJ/mol   barrier 236 ± 4 kJ/mol  (addition)
* CC=C=C[C@H](C)[C@](C)(F)OCF, ΔE = -102 ± 4 kJ/mol   barrier 244 ± 9 kJ/mol  (addition)
From OCCC=C=CCCl
* ClCCC1=CCCO1, ΔE = -115 ± 2 kJ/mol   barrier 224 ± 2 kJ/mol
* C=C=C=CCCO.Cl, ΔE = 98 ± 2 kJ/mol   barrier 258 ± 2 kJ/mol  (loss of hydrogen chloride)
* ClC/C=C1/CCCO1, ΔE = -118 ± 2 kJ/mol   barrier 264 ± 3 kJ/mol
* OCC/C=C\C=C\Cl, ΔE = -63 ± 2 kJ/mol   barrier 279 ± 2 kJ/mol  ([1,3] hydrogen shift)
* C=CC=C=CCCl.O, ΔE = 35 ± 2 kJ/mol   barrier 299 ± 2 kJ/mol  (loss of water)
* C=O.CC=C=CCCl, ΔE = 76 ± 2 kJ/mol   barrier 343 ± 9 kJ/mol  (loss of formaldehyde)